Calculated reaction energies (electronic energies, gas phase; reactants and products apart)

C=C1[C@@H]([SiH3])[C@]12NO2
- C=C=C[SiH3].N=C=O: reaction energy -70.7 ± 0.5 kcal/mol
- C=C1C=C1NO[SiH3]: reaction energy -18.8 ± 0.5 kcal/mol
CSB1NB[C@@]2(C)C(=O)[C@@H]12
- CSB1C=C(C)BN1.[C-]#[O+]: reaction energy -6.1 ± 0.7 kcal/mol
- C=C1BNB(SC)C=C1O: reaction energy -21.9 ± 0.7 kcal/mol
- CSB1C=C(C(C)=O)BN1: reaction energy -12.5 ± 0.7 kcal/mol
- CSB1NBC(C)=C1C=O: reaction energy -8.7 ± 0.7 kcal/mol
- C=C1BNB(SC)CC1=O: reaction energy -22.1 ± 0.7 kcal/mol
- CSB1NBC(C)=CC1=O: reaction energy -16.3 ± 0.7 kcal/mol
C=C=C(CC)CC=C
- C=CCCC#CCC: reaction energy -0.6 ± 0.3 kcal/mol
- C#C[C@@]1(CC)C[C@H]1C: reaction energy +4.2 ± 0.3 kcal/mol
- C=C1/C(=C\C)CC1C: reaction energy -10.7 ± 0.3 kcal/mol
CC1=C(C=N)NO1.OCCC(=S)Br
- CC1=C(C(N)S/C(Br)=C\CO)NO1: reaction energy -11.9 ± 0.9 kcal/mol
- CC1=C(C(N)OCCC(=S)Br)NO1: reaction energy -12.7 ± 0.9 kcal/mol
- C[C@@]1(S[C@@H](Br)CCO)ONC1=C=N: reaction energy -5.9 ± 0.9 kcal/mol
- CC1=C(/C=N/SC(Br)CCO)NO1: reaction energy -13.6 ± 0.9 kcal/mol
COC(=N)/C=C(\C)Br
- C=C(Br)/C=C(\N)OC: reaction energy +9.6 ± 0.6 kcal/mol
- COC1=CC(C)(Br)N1: reaction energy +21.3 ± 0.6 kcal/mol
- C/C(Br)=C\C#N.CO: reaction energy +11.6 ± 0.6 kcal/mol
- COC(N)=C=C(C)Br: reaction energy +23.3 ± 0.6 kcal/mol
- Br.C=C=CC(=N)OC: reaction energy +31.6 ± 0.6 kcal/mol
- CNC(=O)/C=C(\C)Br: reaction energy -17.9 ± 0.6 kcal/mol
C=CC[C@@H](C)C[C@@H](N)O
- C=CCC(C)CC=O.N: reaction energy +9.8 ± 0.6 kcal/mol
- C=CCC(C)CC=N.O: reaction energy +13.5 ± 0.6 kcal/mol
- C=CCC(C)C.NC=O: reaction energy -0.8 ± 0.6 kcal/mol
C=C1CC[C@@H](O)[C@@H](C)S1
- C=CC(O)CCC(C)=S: reaction energy +19.6 ± 0.6 kcal/mol
- C[C@H]1S[C@]2(C)CC[C@H]1O2: reaction energy -8.5 ± 0.6 kcal/mol
- C/C=C(/O)CCC(C)=S: reaction energy +13.9 ± 0.6 kcal/mol
- C=C1[CH-]CC(O)C(C)[SH+]1: reaction energy +73.0 ± 0.7 kcal/mol
- C#CCC[C@@H](O)[C@@H](C)S: reaction energy +34.7 ± 0.6 kcal/mol
CCN(C=O)NS
- CC/N=C/O.N=S: reaction energy +25.1 ± 2.1 kcal/mol
- CC[NH+](C=O)N[S-]: reaction energy +41.0 ± 0.5 kcal/mol
- C=C.O/C=N/NS: reaction energy +38.1 ± 0.5 kcal/mol
- C=C.O=CNNS: reaction energy +24.4 ± 0.5 kcal/mol